Isomers, calculated energies in kJ/mol (gas phase, no zero-point energy; best shapes found; from a machine-learned potential)

| isomer | energy |
|---|---|
| CS(=O)(=O)CC(N)(O)C1CC1 | 0 |
| CS(=O)([O-])=CC([NH3+])(O)C1CC1 | 154 ± 3 |
| CS(=O)(O)=CC(N)(O)C1CC1 | 207 ± 3 |

| isomer | energy |
|---|---|
| CNNC(=S)CCl | 0 |
| SC1(Cl)CCNN1 | 13 ± 2 |
| SC1(CCl)CNN1 | 99 ± 2 |
| [S-]C1(CCl)CN[NH2+]1 | 146 ± 2 |

| isomer | energy |
|---|---|
| CC(=[NH2+])[B-](O)(O)O | 0 |
| CC(N)(O)B(O)O | 2 ± 2 |
| [CH2-]C([NH3+])(O)B(O)O | 263 ± 2 |

| isomer | energy |
|---|---|
| C/C(N)=C1/CC(Cl)OCC1=O | 0 |
| C/C(N)=C(/C=C/Cl)C(=O)CO | 50 ± 3 |
| C=C(N)C1=C(O)COC(Cl)C1 | 61 ± 3 |
| C/C(N)=C1/CC(Cl)OC=C1O | 62 ± 3 |

| isomer | energy |
|---|---|
| CS(=O)(=O)CC(N)(O)Cl | 0 |
| CS(=O)(=O)CC([NH3+])([O-])Cl | 43 ± 3 |
| CS(=O)(O)=CC(N)(O)Cl | 183 ± 3 |
| C=S(=O)(O)CC(N)(O)Cl | 194 ± 3 |

| isomer | energy |
|---|---|
| CNC=C=CCC=O | 0 |
| CNC#CC(C)C=O | 6 ± 2 |
| CNC#C[C@H]1C[C@H]1O | 78 ± 2 |

| isomer | energy |
|---|---|
| N=CCCNS | 0 |
| NC1CCN1S | 22 ± 2 |
| [NH2+]=CCCN[S-] | 155 ± 9 |

| isomer | energy |
|---|---|
| COP(OC)OCC(N)=O | 0 |
| COP1OCC(N)(OC)O1 | 32 ± 3 |
| COP(OC)OCC(=N)O | 60 ± 3 |
| COP(OC)O/C=C(\N)O | 107 ± 3 |

| isomer | energy |
|---|---|
| CC(C)[C@@H]1SN[C@@H]1C#N | 0 |
| CC1(C)C(=N)[C@H]2NS[C@H]21 | 75 ± 3 |
| CC1(C)[C@@H]2SN[C@@]21C=N | 102 ± 3 |
| CC1(C)C=[S+]NC=C1[NH-] | 119 ± 3 |
| CC1(C)C([NH-])=CC1[S+]=N | 223 ± 9 |

| isomer | energy |
|---|---|
| CC1=CCC(CN)O1 | 0 |
| CC(=O)/C=C\CCN | 9 ± 2 |
| C/C(O)=C/C=C\CN | 38 ± 2 |
| C=C(O)/C=C\CCN | 57 ± 2 |
| CC1=CC(CCN)O1 | 106 ± 2 |
| CC(O)=C=CCCN | 112 ± 2 |